Computed reactions and their energies (gas phase, no zero-point energy; products apart; closed-shell steps only; from a machine-learned potential, ±0.6 kcal/mol)

C=NC1(C)OCOC1=C
- C#N.CC1=C(C)OCO1: ΔE = 5.0 kcal/mol  (loss of hydrogen cyanide)
- C=C(OC=O)/C(C)=N\C: ΔE = -9.1 kcal/mol
- C=NC(=C)C(=C)OCO: ΔE = 12.4 kcal/mol
- C#CC(C)(N=C)OCO: ΔE = 30.4 kcal/mol

C=C=C(Cl)C(C=N)CC
- C=C.C=C=C(Cl)/C=C/N: ΔE = 27.0 kcal/mol  (loss of ethylene)
- C=C=C(Cl)/C(=C\N)CC: ΔE = -2.3 kcal/mol  ([1,3] hydrogen shift)
- C=C=C(Cl)/C(=C/N)CC: ΔE = -3.5 kcal/mol  ([1,3] hydrogen shift)
- C=C=C=C(C=N)CC.Cl: ΔE = 17.4 kcal/mol  (loss of hydrogen chloride)
- CC#CCl.CCC=C=N: ΔE = 34.7 kcal/mol

CC1=C(O)CN1C
- C=C(O)/C(C)=N/C: ΔE = -26.4 kcal/mol  (ring opening)
- C=C(O)/C(C)=N\C: ΔE = -17.8 kcal/mol  (ring opening)
- CN1C[C@@H]2O[C@@]21C: ΔE = 8.1 kcal/mol

NC1=C2CC(CO2)OC1=O
- N[C@@]12C[C@@H](CC1=O)OC2=O: ΔE = -58.3 kcal/mol  ([1,3] shift of a group)
- C=C(OCC=O)C(N)=C=O: ΔE = 0.6 kcal/mol